Calculated relative energies of isomers, kJ/mol (electronic energies, gas phase; best shapes found; ±2 kJ/mol)

CNNC(=O)C(=O)S  0
CNNC(=O)C(O)=S  5
CN1NC(=O)C1(O)S  110
C/[NH+]=N/C([O-])=C(\O)S  133